Computed barriers for different R in [R]C(C)=C=O with 1,3-butadiene ([4+2] cycloaddition) (gas phase, no zero-point energy; relative to separate molecules; lowest routes found)

R = silyl: C=CC=C.CC([SiH3])=C=O → CC1([SiH3])CC=CCC1=O

barrier, reaction energy (kcal/mol)
R = bromo, 26.8 ± 2.1, -55.9 ± 0.6
R = chloro, 27.8 ± 0.7, -56.8 ± 0.6
R = dimethylphosphino, 32.0 ± 0.8, -42.8 ± 0.8
R = hydroxymethyl, 32.3 ± 0.4, -51.4 ± 0.4
R = trimethylsilyl, 32.8 ± 0.8, -38.9 ± 0.8
R = silyl, 33.0 ± 0.6, -40.1 ± 0.6